Computed reactant, transition state and product (gas phase, no zero-point energy; machine-learned potential, ±0.8 kcal/mol)

CS(=O)CC(C=O)N=O → [CH2-][S+]1CC(N=O)C(O)O1

Start (Å)
C 0.06 -0.87 -0.37
C 0.95 -0.33 0.72
N 1.98 -1.27 1.27
O 2.16 -2.28 0.64
S -0.04 0.34 -1.75
C -1.62 1.06 -1.32
O 1.02 1.36 -1.47
C 0.24 0.25 1.92
O -0.91 0.64 1.90
H 0.50 -1.78 -0.78
H -0.95 -1.07 -0.01
H 1.56 0.49 0.32
H -1.80 1.86 -2.04
H -2.38 0.28 -1.43
H -1.61 1.45 -0.30
H 0.84 0.29 2.84

Saddle point (Å), 39.6 kcal/mol above the start
C 0.46 -0.85 -0.80
C 1.16 -0.45 0.49
N 0.94 -1.35 1.66
O 0.11 -2.20 1.50
S -0.12 0.72 -1.49
C -1.76 0.68 -0.87
O 0.66 1.65 -0.45
C 0.62 0.96 0.90
O -0.60 0.95 1.42
H 1.13 -1.33 -1.51
H -0.39 -1.49 -0.60
H 2.24 -0.39 0.37
H -2.30 1.50 -1.32
H -2.19 -0.28 -1.14
H -1.33 0.79 0.50
H 1.36 1.51 1.49

Product (Å), 17.0 kcal/mol from the start
C 0.30 -0.83 -0.70
C 1.18 -0.44 0.46
N 1.22 -1.40 1.60
O 0.58 -2.40 1.44
S -0.17 0.70 -1.57
C -1.77 0.54 -1.75
O 0.47 1.69 -0.17
C 0.64 0.91 0.95
O -0.58 0.62 1.60
H 0.79 -1.46 -1.43
H -0.61 -1.31 -0.36
H 2.22 -0.30 0.18
H -2.22 1.23 -2.45
H -2.38 0.02 -1.02
H -1.02 1.45 1.76
H 1.34 1.41 1.63

Changing bonds at start, saddle and product (Å; atoms numbered as listed): C6-H15 1.09, 1.43, 3.70; O7-C8 3.65, 1.52, 1.38; O9-H15 2.45, 1.19, 0.96


Nc1ccc(BCOC(F)(F)F)cc1 → Nc1ccc(CBF)cc1.O=C(F)F

Start (Å)
B -0.25 -1.17 0.76
C -1.68 -1.70 0.39
C 0.40 -0.05 -0.06
C -0.23 0.58 -1.15
C 0.39 1.58 -1.88
C 1.69 1.98 -1.54
N 2.34 2.93 -2.30
C 2.34 1.37 -0.47
C 1.70 0.37 0.25
O -2.27 -2.74 1.21
C -2.42 -2.48 2.51
F -2.74 -1.20 2.75
F -1.32 -2.74 3.23
F -3.39 -3.24 2.99
H 0.36 -1.65 1.66
H -1.63 -2.17 -0.60
H -2.41 -0.89 0.31
H -1.24 0.30 -1.43
H -0.11 2.05 -2.71
H 3.12 3.40 -1.87
H 1.76 3.54 -2.85
H 3.35 1.67 -0.21
H 2.22 -0.09 1.08

Saddle point (Å), 30.4 kcal/mol above the start
B -0.39 -1.14 1.10
C -0.89 -2.13 -0.06
C 0.22 0.06 0.24
C -0.58 0.88 -0.58
C -0.05 1.93 -1.31
C 1.32 2.22 -1.25
N 1.86 3.25 -2.02
C 2.13 1.41 -0.45
C 1.59 0.36 0.27
O -2.18 -3.09 0.67
C -2.29 -3.03 1.87
F -1.60 -0.83 1.85
F -1.37 -3.28 2.71
F -3.43 -2.91 2.44
H 0.44 -1.65 1.82
H -0.24 -2.91 -0.46
H -1.56 -1.74 -0.81
H -1.64 0.69 -0.64
H -0.69 2.55 -1.93
H 2.72 3.62 -1.64
H 1.21 3.99 -2.24
H 3.19 1.62 -0.39
H 2.24 -0.24 0.90

Product (Å), -34.2 kcal/mol from the start
B 0.00 -1.45 1.88
C 0.24 -1.94 0.42
C 0.61 -0.62 -0.24
C -0.39 0.26 -0.66
C -0.07 1.51 -1.17
C 1.26 1.92 -1.27
N 1.59 3.15 -1.84
C 2.26 1.04 -0.86
C 1.94 -0.21 -0.34
O -3.26 -1.87 0.12
C -3.61 -1.67 1.22
F -1.22 -1.08 2.25
F -3.62 -2.54 2.20
F -4.08 -0.54 1.68
H 0.87 -1.29 2.68
H 1.07 -2.64 0.34
H -0.65 -2.36 -0.04
H -1.43 -0.03 -0.58
H -0.86 2.18 -1.50
H 2.47 3.53 -1.52
H 0.86 3.84 -1.75
H 3.30 1.33 -0.94
H 2.73 -0.87 -0.02

Changing bonds at start, saddle and product (Å; atoms numbered as listed): B1-C3 1.53, 1.60, 2.35; C2-O10 1.45, 1.77, 3.52; C11-F12 1.34, 2.31, 2.67; B1-F12 3.19, 1.45, 1.33; C2-C3 2.69, 2.48, 1.52